Calculated reactions (gas phase, electronic energies; relative to separate molecules; closed-shell steps only; machine-learned potential, ±0.7 kcal/mol)

reaction, barrier (kcal/mol)
CC=C=C=CC.N=C=CC1C=C1 >> C[C@@H]1C#C[C@H](C)[C@@H]2[C@@H](C=C=N)[C@@H]21  16.8
CC=C=C=CC.N=C=CC1C=C1 >> C[C@@H]1C#C[C@H](C)[C@@H]2[C@H](C=C=N)[C@@H]21  20.2
CC=C=C=CC.N=C=CC1C=C1 >> C[C@@H]1C#C[C@H](C)C(=N)[C@@H]1C1C=C1  37.6
C/C=C\C1(C(C)=O)CC1=N >> CC/C=C(\CC#N)C(C)=O  28.9
C/C=C\C1(C(C)=O)CC1=N >> C/C=C\C(CC#N)C(C)=O  61.0
Nc1ncccc1B(O)O >> N=c1[nH]cccc1B(O)O  48.5
Nc1ncccc1B(O)O >> N=C1N=CC=CC1B(O)O  75.1
C1=C(c2ccncc2)CC1.NO >> ON[C@@H]1CC[C@H]1c1ccncc1  44.1
C1=C(c2ccncc2)CC1.NO >> ONC1C=NC=CC1=C1CCC1  79.7
C#N.CS(=O)(=O)C1=CCC1 >> CS(=O)(=O)C1(C=N)C=CC1  37.5
C#N.CS(=O)(=O)C1=CCC1 >> CS1(=O)=C2CCC2N=CO1  44.6
C#N.CS(=O)(=O)C1=CCC1 >> C=NC1CC=C1S(C)(=O)=O  45.7
C#N.CS(=O)(=O)C1=CCC1 >> CS(=O)(O)=C1CCC1C#N  47.2
C#N.CS(=O)(=O)C1=CCC1 >> C=S(=O)(OC=N)C1=CCC1  54.9
C#N.CS(=O)(=O)C1=CCC1 >> CS(=O)(OC#N)=C1CCC1  89.0
C=C(C)c1ncccc1O >> CC(C)=C1N=CC=CC1=O  31.8
C=C(C)c1ncccc1O >> C=C(C)C1=NC=CCC1=O  78.0
C=C(C)c1ncccc1O >> C.C=C=C1N=CC=CC1=O  86.8